Isomers by computed energy, kcal/mol (gas phase, electronic energies; best shapes found; ±0.6 kcal/mol)

isomer,energy
C/C=C1/C(O)=NC1(C)C,0.0
CC#CC(C)(C)NC=O,1.5
CC#CC(C)(C)/N=C/O,11.0